Calculated start, saddle point and product (electronic energies, gas phase; ±0.7 kcal/mol)

CC(=N)N(C)C(N)=C=N → C=C([NH-])N(C)C(=[NH2+])C=N ([1,5] hydrogen shift)

19
reactant, positions in Å
C -0.357 -0.847 -1.899
C -0.718 -1.093 -0.463
N -1.257 -2.208 -0.142
N -0.484 -0.043 0.424
C -0.854 -0.202 1.820
C 0.474 0.946 0.134
N 0.059 2.281 0.386
C 1.705 0.618 -0.207
N 2.748 0.252 -0.760
H -0.659 0.150 -2.218
H 0.718 -0.935 -2.057
H -0.863 -1.597 -2.498
H -1.427 -2.272 0.857
H -0.694 0.750 2.317
H -0.254 -0.974 2.310
H -1.908 -0.466 1.902
H 0.830 2.932 0.341
H -0.657 2.563 -0.272
H 3.544 0.162 -0.129

19
transition state, 36.6 kcal/mol above the reactant
C -0.272 -1.257 -1.642
C -0.727 -1.310 -0.277
N -1.115 -2.371 0.334
N -0.565 -0.047 0.379
C -1.294 0.206 1.608
C 0.473 0.745 0.040
N 0.712 1.881 0.715
C 1.468 0.366 -0.937
N 2.072 1.291 -1.601
H -0.659 -0.437 -2.238
H 1.054 -0.797 -1.348
H -0.228 -2.217 -2.142
H -1.200 -2.229 1.337
H -1.562 1.259 1.661
H -0.715 -0.070 2.493
H -2.208 -0.378 1.585
H 0.368 2.063 1.636
H 1.482 2.423 0.355
H 2.859 0.897 -2.112

19
product, 16.8 kcal/mol relative to the reactant
C -0.842 -0.958 -1.701
C -0.740 -1.307 -0.360
N -0.780 -2.477 0.210
N -0.508 -0.109 0.450
C -1.389 0.231 1.553
C 0.525 0.626 0.123
N 0.744 1.838 0.646
C 1.573 0.113 -0.777
N 2.411 0.974 -1.224
H -1.015 0.070 -1.980
H 1.615 -0.963 -0.906
H -0.984 -1.734 -2.438
H -0.505 -2.416 1.185
H -1.946 1.142 1.329
H -0.819 0.371 2.472
H -2.086 -0.588 1.677
H 0.016 2.351 1.106
H 1.530 2.330 0.243
H 3.142 0.523 -1.764

Changing bonds at start, saddle and product (Å; atoms numbered as listed): C1–H11 1.09, 1.43, 2.58; C8–H11 2.61, 1.30, 1.08